Calculated reaction energies (gas phase, no zero-point energy; products apart; ±0.6 kcal/mol)

C[C@H]1C[C@]1(P)SCN
- C=N.C[C@H]1C[C@]1(P)S: ΔE = 22.8 kcal/mol
- CC1CC1=P.NCS: ΔE = 29.5 kcal/mol
- CCCC(=P)SCN: ΔE = -8.7 kcal/mol
- CC(CCN)C(P)=S: ΔE = -9.1 kcal/mol